Ring opening, calculated (gas phase, electronic energies; machine-learned potential)

(barrier, reaction energy; kJ/mol)
- CC1C=NC1=S → C/C=C/N=C=S: 100 ± 2, -106 ± 2
- CC(=O)/C(O)=C\C1=CC(O)C1 → C=C(/C=C/O)/C=C(/O)C(C)=O: 131 ± 2, -48 ± 2
- CNC(F)C1=C(O)CC1=O → C=C(O)C(=C=O)C(F)NC: 138 ± 3, 27 ± 3
- CC1(O)NN=C1S → C/C(O)=C(\S)N=N: 151 ± 2, -33 ± 2
- C=CC1=C(C)CC1=C → C=C=C(C=C)C(=C)C: 176 ± 1, 41 ± 1